Loss of methanethiol, calculated barrier (gas phase, electronic energies; closed-shell steps only; ±0.6 kcal/mol)

(barrier; kcal/mol)
CCSC(S)SC → CCSC=S.CS: 39.3
CS[C@@](C)(F)[C@H](C)O → C=C(F)C(C)O.CS: 65.1
CS[C@@]1(N)CC[C@H]1C → CC1CCC1=N.CS: 49.6
CC[C@@H](C(C)=S)[C@H](C)SC → C=CC(CC)C(C)=S.CS: 74.3